Reactions found by calculation (electronic energies, gas phase; products apart; closed-shell steps only; machine-learned potential, ±0.7 kcal/mol)

reactant: CN/C(CO)=C(\[CH3:1])[N:2](C)C
product: CN/C(CO)=C(\[CH2-:1])[NH+:2](C)C
bonds: broken C1–H3; formed N2–H3
barrier: 66.1 kcal/mol
reaction energy: 51.5 kcal/mol

reactant: C/C(=C(\[NH:1]C)[CH2:2]O)N(C)C
product: C[C-](/C([NH2+:1]C)=[CH:2]\O)N(C)C
bonds: broken C2–H3; formed N1–H3
barrier: 74.2 kcal/mol
reaction energy: 55.8 kcal/mol

reactant: CN/[C:1](=C(\C)N(C)C)[CH2:2][OH:3]
product: CN/[CH:1]=C(\C)N(C)C.[CH2:2]=[O:3]
bonds: broken C1–C2, O3–H4; formed C1–H4
barrier: 102.3 kcal/mol
reaction energy: 19.3 kcal/mol